Calculated reaction energies (gas phase, no zero-point energy; from a machine-learned potential, ±0.5 kcal/mol)

C1=[CH:1]CO[C@H]2[C@@H:2]1[O:3][CH2:4]2>>C1=[CH:2]C([CH:4]=[O:3])OC[CH2:1]1
broken C2-O3, C4-H5; formed C1-H5
ΔE -20 kcal/mol

C1=[CH:1]CO[C@@H]2C[O:3][C@H:2]12>>C1=[CH:2][C@H]2C[O:3][C@@H:1]1CO2
broken C2-O3; formed C1-O3
ΔE -12 kcal/mol

C1=C[CH2:3]O[C@@H]2C[O:2][C@H:1]12>>C1=[CH:1]C(C[OH:2])O[CH:3]=C1
broken C1-O2, C3-H4; formed O2-H4
ΔE -17 kcal/mol

C1=C[C@H:1]2[O:2][CH2:3][C@H:4]2OC1>>C(=C/[CH:1]=[O:2])/CO[CH:4]=[CH2:3]
broken C1-C4, O2-C3
ΔE -1 kcal/mol

C1=C[C@H]2O[CH2:1][C@H:2]2[O:3]C1>>C(=C/C1O[CH:1]=[CH:2]1)/C[OH:3]
broken C1-H4, C2-O3; formed O3-H4
ΔE 18 kcal/mol

C1=[CH:1][C@@H:2]2[C@@H](C[O:3]2)OC1>>C1=[C:1]=[CH:2]C(C[OH:3])OC1
broken C1-H4, C2-O3; formed O3-H4
ΔE 28 kcal/mol